Calculated reaction path (gas phase, no zero-point energy; machine-learned potential, ±0.7 kcal/mol)

C=COC(/C=C/Br)P(C)C → CP(C)/C=C\C(Br)CC=O ([3,3] sigmatropic shift)

22
reactant, positions in Å
C 2.072 -0.097 1.375
C 1.751 -0.566 0.175
C 0.355 -0.588 -0.381
O 0.348 -0.190 -1.754
C 0.667 1.089 -2.087
C 0.961 2.116 -1.291
Br 3.828 -0.172 2.047
P -0.954 0.273 0.665
C -2.339 0.116 -0.525
C -1.338 -1.160 1.752
H 1.375 0.372 2.054
H 2.513 -1.002 -0.461
H 0.042 -1.635 -0.444
H 0.649 1.190 -3.163
H 0.992 2.051 -0.217
H 1.179 3.065 -1.755
H -2.402 -0.885 -0.952
H -2.216 0.840 -1.327
H -3.267 0.340 0.001
H -1.534 -2.070 1.181
H -2.221 -0.922 2.345
H -0.514 -1.345 2.439

22
transition state, 28.6 kcal/mol above the reactant
C 1.990 0.457 0.686
C 1.538 -0.654 0.006
C 0.191 -0.782 -0.319
O 0.008 0.594 -1.795
C 1.018 1.380 -1.808
C 1.311 2.245 -0.778
Br 3.833 0.695 0.991
P -1.132 -0.019 0.680
C -2.547 -0.281 -0.448
C -1.404 -1.434 1.829
H 1.370 1.022 1.362
H 2.266 -1.266 -0.511
H -0.086 -1.616 -0.955
H 1.761 1.244 -2.600
H 0.551 2.469 -0.043
H 2.188 2.874 -0.829
H -2.584 -1.307 -0.818
H -2.460 0.401 -1.291
H -3.468 -0.066 0.091
H -1.549 -2.375 1.296
H -2.290 -1.229 2.429
H -0.553 -1.533 2.500

22
product, -23.2 kcal/mol relative to the reactant
C 1.399 1.018 -0.303
C 0.891 -0.350 -0.605
C -0.110 -0.949 0.050
O 1.409 1.251 -3.769
C 1.987 1.472 -2.731
C 1.295 1.972 -1.489
Br 3.280 0.873 0.271
P -1.010 -0.238 1.463
C -2.714 -0.348 0.777
C -1.040 -1.729 2.535
H 0.893 1.436 0.560
H 1.366 -0.859 -1.437
H -0.413 -1.938 -0.288
H 3.074 1.313 -2.648
H 0.239 2.116 -1.726
H 1.733 2.932 -1.211
H -2.923 -1.336 0.365
H -2.840 0.399 -0.005
H -3.430 -0.136 1.571
H -1.389 -2.610 1.995
H -1.706 -1.545 3.378
H -0.042 -1.919 2.926

Changing bonds at start, saddle and product (Å; atoms numbered as listed): C3-O4 1.43, 2.03, 4.66; C1-C6 3.64, 2.41, 1.53


CC(=O)/C(O)=C(/N)O → C/C(O)=C(\O)C(N)=O ([1,5] hydrogen shift)

15
reactant, positions in Å
C -0.809 -2.130 0.380
C -0.895 -0.686 -0.025
O -1.995 -0.201 -0.381
C 0.278 0.110 0.021
O 1.524 -0.421 0.354
C 0.233 1.424 -0.407
N 1.323 2.215 -0.416
O -0.884 1.979 -0.812
H -0.825 -2.202 1.468
H -1.671 -2.658 -0.014
H 0.116 -2.582 0.030
H 1.604 -0.446 1.310
H 2.214 1.762 -0.330
H 1.264 3.074 -0.930
H -1.578 1.238 -0.720

15
transition state, 0.5 kcal/mol above the reactant
C -0.915 -2.146 0.032
C -0.917 -0.649 -0.021
O -2.035 -0.033 -0.047
C 0.283 0.063 -0.030
O 1.532 -0.551 -0.068
C 0.223 1.461 -0.142
N 1.341 2.204 -0.198
O -0.918 2.063 -0.183
H -1.888 -2.511 -0.281
H -0.731 -2.478 1.055
H -0.129 -2.556 -0.598
H 1.783 -0.797 0.824
H 1.250 3.170 -0.449
H 2.209 1.727 -0.358
H -1.639 1.209 -0.118

15
product, -6.5 kcal/mol relative to the reactant
C -0.889 -2.128 0.114
C -0.865 -0.642 0.070
O -2.070 -0.079 0.174
C 0.266 0.094 -0.063
O 1.512 -0.507 -0.223
C 0.206 1.551 -0.162
N 1.387 2.179 -0.371
O -0.856 2.176 -0.049
H -1.629 -2.492 -0.596
H -1.197 -2.460 1.106
H 0.083 -2.545 -0.124
H 1.892 -0.659 0.645
H 1.354 3.158 -0.585
H 2.179 1.632 -0.649
H -1.922 0.898 0.131

Bond lengths, start to saddle to product (Å; atoms in order): O8-H15 1.02, 1.12, 1.67; O3-H15 1.54, 1.31, 0.99


C=COC(C#N)/C=C/CO → N#C/C=C/C(CO)CC=O ([3,3] sigmatropic shift)

19
reactant, positions in Å
C -0.129 -0.281 -1.401
C -0.555 -0.552 -0.171
C -0.998 0.511 0.792
O -0.225 0.513 1.984
C 1.052 0.977 1.818
C 1.894 1.056 2.841
C 0.330 -1.323 -2.373
O -0.467 -1.351 -3.547
C -2.391 0.286 1.206
N -3.494 0.095 1.490
H -0.117 0.750 -1.747
H -0.589 -1.571 0.199
H -0.947 1.492 0.309
H 1.323 1.263 0.808
H 1.599 0.757 3.834
H 2.891 1.431 2.676
H 1.382 -1.160 -2.625
H 0.243 -2.310 -1.926
H -0.294 -0.558 -4.057

19
transition state, 29.9 kcal/mol above the reactant
C -0.011 0.318 -0.830
C -0.927 -0.477 -0.192
C -1.637 0.009 0.908
O -0.253 0.110 2.341
C 0.907 -0.165 1.873
C 1.601 0.683 1.043
C 0.853 -0.180 -1.953
O 0.308 0.184 -3.214
C -2.577 -0.834 1.582
N -3.344 -1.522 2.110
H -0.100 1.391 -0.725
H -0.916 -1.547 -0.365
H -1.795 1.071 1.017
H 1.303 -1.172 2.037
H 1.290 1.711 0.946
H 2.580 0.405 0.677
H 1.872 0.193 -1.848
H 0.886 -1.267 -1.940
H 0.465 1.119 -3.357

19
product, -24.5 kcal/mol relative to the reactant
C 0.395 0.392 -0.192
C -0.675 -0.652 -0.174
C -1.962 -0.404 0.086
O 0.974 1.126 3.003
C 0.851 0.179 2.264
C 1.457 0.122 0.887
C 1.073 0.435 -1.562
O 0.173 0.706 -2.614
C -2.944 -1.443 0.104
N -3.750 -2.275 0.133
H -0.057 1.369 0.005
H -0.369 -1.672 -0.390
H -2.312 0.597 0.301
H 0.245 -0.691 2.567
H 2.246 0.871 0.826
H 1.892 -0.868 0.725
H 1.889 1.163 -1.536
H 1.506 -0.542 -1.782
H -0.122 1.615 -2.540

Bond lengths, start to saddle to product (Å; atoms in order): C3-O4 1.42, 2.00, 4.41; C1-C6 4.89, 2.50, 1.54